Calculated reactions, lowest barriers found (electronic energies, gas phase; products apart; closed-shell steps only; machine-learned potential)

Reactant: CC1CN=NCO1
Product: C=CC.C=O.N#N
Barrier: 1.73 ± 0.02 eV
Reaction energy: -1.06 ± 0.02 eV

Reactant: CC1CN=NCO1
Product: CC1C=NN=CO1.[H][H]
Barrier: 2.53 ± 0.02 eV
Reaction energy: 0.94 ± 0.02 eV

Reactant: CC1CN=NCO1
Product: C=NNCC(C)=O
Barrier: 2.92 ± 0.02 eV
Reaction energy: -0.25 ± 0.02 eV

Reactant: CC1CN=NCO1
Product: C/C=C/N=N\CO
Barrier: 3.09 ± 0.02 eV
Reaction energy: 0.58 ± 0.02 eV

Reactant: CC1CN=NCO1
Product: C=NN=C.CC=O
Barrier: 3.39 ± 0.09 eV
Reaction energy: 0.79 ± 0.02 eV

Reactant: CC(=O)/C=C(\[O-])C[SiH3]
Product: C=C(/C=C(\C)[O-])O[SiH3]
Barrier: 0.58 ± 0.03 eV
Reaction energy: 0.27 ± 0.02 eV

Reactant: CC(=O)/C=C(\[O-])C[SiH3]
Product: CC(=O)C/C([O-])=C\[SiH3]
Barrier: 2.81 ± 0.02 eV
Reaction energy: 0.44 ± 0.02 eV

Reactant: CC(=O)/C=C(\[O-])C[SiH3]
Product: CC(O)=C=C([O-])C[SiH3]
Barrier: 2.87 ± 0.02 eV
Reaction energy: 1.79 ± 0.03 eV

Reactant: CC(=O)/C=C(\[O-])C[SiH3]
Product: CC(=O)C/C([O-])=C/[SiH3]
Barrier: 2.89 ± 0.02 eV
Reaction energy: 0.36 ± 0.02 eV

Reactant: CC(=O)/C=C(\[O-])C[SiH3]
Product: C=C([O-])CC(=O)C[SiH3]
Barrier: 2.99 ± 0.02 eV
Reaction energy: 0.82 ± 0.02 eV

Reactant: C=CC/C=C/SCC
Product: C=C.C=CCCC=S
Barrier: 2.13 ± 0.03 eV
Reaction energy: 1.10 ± 0.02 eV

Reactant: C=CC/C=C/SCC
Product: CCSC1C=CCC1
Barrier: 2.79 ± 0.02 eV
Reaction energy: -0.77 ± 0.02 eV

Reactant: C=CC/C=C/SCC
Product: C#C.C=CCSCC
Barrier: 3.17 ± 0.03 eV
Reaction energy: 1.78 ± 0.02 eV

Reactant: C=CC/C=C/SCC
Product: C=CCC/C=[S+]/[CH-]C
Barrier: 3.39 ± 0.09 eV
Reaction energy: 1.42 ± 0.02 eV

Reactant: C/C=C(\C)C(=O)PC
Product: C/C=C(C)/C(O)=P\C
Barrier: 2.09 ± 0.03 eV
Reaction energy: 0.49 ± 0.02 eV

Reactant: C/C=C(\C)C(=O)PC
Product: CCC1(C)C(=O)P1C
Barrier: 2.12 ± 0.03 eV
Reaction energy: 0.56 ± 0.03 eV

Reactant: C/C=C(\C)C(=O)PC
Product: CPC1=C(C)C(C)O1
Barrier: 2.26 ± 0.02 eV
Reaction energy: 1.03 ± 0.02 eV

Reactant: N=C1CC(O)CO1
Product: C=C(N)OCC=O
Barrier: 2.41 ± 0.02 eV
Reaction energy: 0.86 ± 0.02 eV

Reactant: N=C1CC(O)CO1
Product: N#CCC(O)CO
Barrier: 2.86 ± 0.02 eV
Reaction energy: 0.05 ± 0.02 eV

Reactant: N=C1CC(O)CO1
Product: N=C1C=CCO1.O
Barrier: 2.91 ± 0.02 eV
Reaction energy: 0.41 ± 0.02 eV

Reactant: N=C1CC(O)CO1
Product: N=C=CC(O)CO
Barrier: 3.70 ± 0.02 eV
Reaction energy: 1.22 ± 0.02 eV

Reactant: N=C1CC(O)CO1
Product: CC(=N)OCC=O
Barrier: 3.90 ± 0.02 eV
Reaction energy: 0.28 ± 0.02 eV

Reactant: N=C1CC(O)CO1
Product: COC(=N)CC=O
Barrier: 3.97 ± 0.02 eV
Reaction energy: 0.38 ± 0.02 eV

Reactant: N=C1CC(O)CO1
Product: CC(O)COC#N
Barrier: 4.48 ± 0.02 eV
Reaction energy: 0.82 ± 0.02 eV

Reactant: C[C@H]1S[C@H](F)C2=C[C@@H]21
Product: CC=S.FC=C1C=C1
Barrier: 2.01 ± 0.02 eV
Reaction energy: 1.67 ± 0.02 eV

Reactant: C[C@H]1S[C@H](F)C2=C[C@@H]21
Product: C=C[C@H]1C=C1[C@@H](F)S
Barrier: 2.28 ± 0.02 eV
Reaction energy: 0.32 ± 0.02 eV